Computed reactions and their energies (gas phase, electronic energies; relative to separate molecules; products apart, ions in contact; closed-shell steps only)

Reactant: CCC1(C(=O)C(C)=S)CCO1
Product: CC[C@]12OCC[C@@]1(C(C)=S)O2
Reaction energy: -0.30 ± 0.03 eV

Reactant: CCC1(C(=O)C(C)=S)CCO1
Product: C=C(CC)C(=O)C(C)=S.C=O
Reaction energy: 0.52 ± 0.03 eV

Reactant: CCC1(C(=O)C(C)=S)CCO1
Product: C=C(S)C(=O)C1(CC)CCO1
Reaction energy: 0.03 ± 0.03 eV

Reactant: CCC1(C(=O)C(C)=S)CCO1
Product: C/C=C(\CCO)C(=O)C(C)=S
Reaction energy: -0.42 ± 0.03 eV

Reactant: CCC1(C(=O)C(C)=S)CCO1
Product: CC[C@]1(CC=O)O[C@@H]1C(C)=S
Reaction energy: 0.13 ± 0.03 eV

Reactant: CCC1(C(=O)C(C)=S)CCO1
Product: CC[C@]12OC[C@H]1[C@@](C)(S)C2=O
Reaction energy: 0.26 ± 0.03 eV

Reactant: CCC1(C(=O)C(C)=S)CCO1
Product: CC/C(=C/CO)C(=O)C(C)=S
Reaction energy: -0.29 ± 0.03 eV

* * *

Reactant: CCC#CC(=C=S)CSCC
Product: C=C(C#CCC)C=S.CC=S
Reaction energy: 0.79 ± 0.03 eV

Reactant: CCC#CC(=C=S)CSCC
Product: CCC#C/C(C=S)=C\SCC
Reaction energy: -0.39 ± 0.03 eV

Reactant: CCC#CC(=C=S)CSCC
Product: CCC#CC1(C=S)CCSC1
Reaction energy: -0.68 ± 0.03 eV

Reactant: CCC#CC(=C=S)CSCC
Product: CC=C=C=C(C=S)CSCC
Reaction energy: 0.08 ± 0.03 eV

Reactant: CCC#CC(=C=S)CSCC
Product: CC/C=C1\C(=C=S)C1SCC
Reaction energy: 0.46 ± 0.03 eV

Reactant: CCC#CC(=C=S)CSCC
Product: CCC1=C2CCSCC2C1=S
Reaction energy: -1.56 ± 0.03 eV

Reactant: CCC#CC(=C=S)CSCC
Product: C#CC(=C=S)CSCC.C=C
Reaction energy: 1.39 ± 0.03 eV

* * *

Reactant: O=C=C1CCN1CS
Product: C=[N+]1CC/C1=C(\[O-])S
Reaction energy: -0.36 ± 0.02 eV

Reactant: O=C=C1CCN1CS
Product: O=CC1=[N+](C[S-])CC1
Reaction energy: 0.31 ± 0.03 eV

Reactant: O=C=C1CCN1CS
Product: O=C=C1CC[NH+]1C[S-]
Reaction energy: 0.90 ± 0.02 eV

Reactant: O=C=C1CCN1CS
Product: O=C=C1CCN(S)C1
Reaction energy: -0.91 ± 0.03 eV

* * *

Reactant: CC(=C/C=O)/N=C(/C)N
Product: C/C(C=C=O)=N/C(C)N
Reaction energy: 0.58 ± 0.03 eV

Reactant: CC(=C/C=O)/N=C(/C)N
Product: CC(=N)/N=C(/C)CC=O
Reaction energy: 0.32 ± 0.03 eV

Reactant: CC(=C/C=O)/N=C(/C)N
Product: CC1=N[C@](C)(N)[C@H]1C=O
Reaction energy: 0.73 ± 0.03 eV

Reactant: CC(=C/C=O)/N=C(/C)N
Product: CC1=NC(C)(N)C(=O)C1
Reaction energy: -0.33 ± 0.03 eV

* * *

Reactant: C[C@]12CC[C@H](NN1)O2
Product: C=C1CCC(NN)O1
Reaction energy: 0.43 ± 0.02 eV

Reactant: C[C@]12CC[C@H](NN1)O2
Product: CC1(NN)CC=CO1
Reaction energy: 0.44 ± 0.02 eV

Reactant: C[C@]12CC[C@H](NN1)O2
Product: CCC1NN=C(C)O1
Reaction energy: -0.19 ± 0.02 eV

* * *

Reactant: N=C1CCSS1.O=[S+]/C=C(/Br)O[O-]
Product: N=C1CCSS1=O.O=[S+]/C=C(\[O-])Br
Reaction energy: -2.92 ± 0.04 eV

Reactant: N=C1CCSS1.O=[S+]/C=C(/Br)O[O-]
Product: N=C1CC=[S+]S1.[O-]S/C=C(/Br)OO
Reaction energy: 0.88 ± 0.10 eV